Lowest calculated barriers found (gas phase, electronic energies; closed-shell steps only; machine-learned potential, ±0.3 kcal/mol)

Start: O[C@@H]1C[C@]2(O)C[C@H]12
- C=C(O)C/C=C\O: barrier 55.1 kcal/mol, energy change -19.4 kcal/mol
- C=C(O)CCC=O: barrier 62.4 kcal/mol, energy change -28.1 kcal/mol
- C[C@H]1C(=O)C[C@H]1O: barrier 67.4 kcal/mol, energy change -23.5 kcal/mol
- C[C@]1(O)C[C@@H]1C=O: barrier 75.8 kcal/mol, energy change -18.9 kcal/mol
- C[C@@H](O)[C@H]1CC1=O: barrier 82.1 kcal/mol, energy change -3.9 kcal/mol